Computed reactions, easiest found (gas phase, no zero-point energy; reactants and products apart; machine-learned potential, ±0.8 kcal/mol)

OCPNCS.[C]1COC=N1

| product | barrier (kcal/mol) | reaction energy (kcal/mol) | kind |
|---|---|---|---|
| OC[PH](NCS)=C1COC=N1 | -1.9 | -47.6 | addition |

NSC1=CCN1.O=C=C(F)S

| product | barrier (kcal/mol) | reaction energy (kcal/mol) | kind |
|---|---|---|---|
| [O-]/C([NH2+]SC1=CCN1)=C(\F)S | 2.2 | -4.6 | addition |
| NSC1=NC[C@@H]1[C@@](F)(S)C=O | 33.0 | -49.6 | addition |
| NS[C@@]1(C(=O)[C@H](F)S)C=CN1 | 42.2 | -38.5 | addition |

C/C(Br)=C\O.CC#CC(N)F

| product | barrier (kcal/mol) | reaction energy (kcal/mol) | kind |
|---|---|---|---|
| C/C=C(\[C@@H](N)F)[C@](C)(Br)C=O | 27.2 | -44.7 | addition |
| CC#CC(N)F.CC(Br)C=O | 59.2 | -9.2 | hydrogen shift, carried by another molecule |